Computed reactions, easiest found (electronic energies, gas phase; from a machine-learned potential)

**CC1=C2NCCP2C1**
1. C=C(C)C1=PCCN1; Ea = 15.0 ± 0.6 kcal/mol   reaction energy -21.6 ± 0.6 kcal/mol
2. C=C1CP=C1NCC; Ea = 63.6 ± 2.1 kcal/mol   reaction energy -7.2 ± 0.6 kcal/mol
3. CCNC1=C(C)C=P1; Ea = 87.4 ± 0.6 kcal/mol   reaction energy 14.6 ± 0.6 kcal/mol